Easiest reactions found, calculated (gas phase, no zero-point energy; from a machine-learned potential, ±0.02 eV)

Reactions of NC1CC(=O)SCO1
→ O=C1CC(OCS)N1: barrier 2.21 eV, energy change 0.59 eV
→ C=C(O)SCOC=N: barrier 2.50 eV, energy change 1.15 eV
→ N=CCC(=O)SCO: barrier 2.54 eV, energy change 0.36 eV
→ NC(CC=O)OC=S: barrier 2.77 eV, energy change 0.54 eV
→ NC1C=C(O)SCO1: barrier 2.96 eV, energy change 0.68 eV
→ NC(C=C=O)OCS: barrier 2.98 eV, energy change 1.20 eV